Lowest calculated barriers found (gas phase, no zero-point energy; reactants and products apart; closed-shell steps only; from a machine-learned potential)

reaction, reaction energy, barrier (eV)
C#CCC=O.CCC/C=C\N>>C#C/C=C/OC(CN)CCC  -0.39 ± 0.03  1.76 ± 0.03
COCC(P)P.N/C=C(\F)NO>>COC[C@@H](P)P[C@](F)(CN)NO  -1.03 ± 0.04  2.32 ± 0.09
C=C1OC1(F)CN>>C=C(CN)C(=O)F  -1.77 ± 0.02  2.21 ± 0.09
C=C1OC1(F)CN>>C=C(F)C(=O)CN  -1.14 ± 0.02  2.66 ± 0.02
C=C1OC1(F)CN>>C#CC(O)(F)CN  -0.32 ± 0.02  2.87 ± 0.02
C=C1OC1(F)CN>>C=C1O/C1=C\N.F  1.06 ± 0.02  3.20 ± 0.02
CCC1(C)C[SiH2]N1>>C=C(C)CC.N=[SiH2]  1.99 ± 0.02  2.15 ± 0.02
C[C@@H]1CNN[C@@H](C)C1>>C[C@H]1[CH-][C@H](C)[NH2+]NC1  3.06 ± 0.02  3.52 ± 0.02
C[C@@H]1CNN[C@@H](C)C1>>C=NNC(C)CCC  0.45 ± 0.02  4.94 ± 0.02
C[C@@](N)(O)[C@]1(C)N[C@@H]1F>>CC(=O)[C@]1(C)N[C@@H]1F.N  0.37 ± 0.03  1.60 ± 0.03
C[C@@](N)(O)[C@]1(C)N[C@@H]1F>>CC(=N)[C@]1(C)N[C@@H]1F.O  0.55 ± 0.03  2.47 ± 0.03
C[C@@](N)(O)[C@]1(C)N[C@@H]1F>>C[C@]1([C@](C)(N)O)C=N1.F  0.91 ± 0.03  2.61 ± 0.03
C[C@@](N)(O)[C@]1(C)N[C@@H]1F>>C.C[C@@]1(C(N)=O)N[C@@H]1F  -0.22 ± 0.03  3.65 ± 0.03